Calculated reactions, lowest barriers found (electronic energies, gas phase; products apart; closed-shell steps only)

Start: CC(=C=O)C(CCO)C(C)C

| product | reaction energy (kJ/mol) | barrier (kJ/mol) | kind |
|---|---|---|---|
| CC#CO.CC(C)=CCCO | 203 ± 2 | 296 ± 2 |  |
| CC1=C(O)C[C@@H](C)[C@@H]1CCO | -61 ± 2 | 300 ± 2 |  |
| C=O.CC(=C=O)C(C)C(C)C | 74 ± 2 | 391 ± 2 | loss of formaldehyde |
| CC(=C=O)[C@@H](C)[C@@H](C)CCO | -2 ± 2 | 448 ± 2 |  |

Start: NC(O)CO

| product | reaction energy (kJ/mol) | barrier (kJ/mol) | kind |
|---|---|---|---|
| N.O=CCO | 49 ± 1 | 160 ± 2 | loss of ammonia |
| N=CCO.O | 55 ± 1 | 231 ± 1 | loss of water |
| N/C=C/O.O | 78 ± 1 | 266 ± 1 | loss of water |
| NC1CO1.O | 111 ± 1 | 313 ± 2 | loss of water |
| NC(=O)CO.[H][H] | 37 ± 1 | 335 ± 2 | loss of hydrogen |
| C=C(N)O.O | 34 ± 1 | 337 ± 1 | loss of water |
| O.OC1CN1 | 120 ± 1 | 352 ± 1 | loss of water |
| CO.N=CO | 64 ± 1 | 357 ± 8 | loss of methanol |
| CO.NC=O | 19 ± 1 | 359 ± 2 | loss of methanol |